Calculated reactions, lowest barriers found (gas phase, electronic energies; machine-learned potential)

Reactant: C=NC(=O)CCNC
Product: C=NC1(O)CCN1C
Barrier: 200 ± 2 kJ/mol
Reaction energy: 60 ± 2 kJ/mol

Reactant: C=NC(=O)CCNC
Product: C/N=C1/OC1CNC
Barrier: 302 ± 2 kJ/mol
Reaction energy: 133 ± 2 kJ/mol

Reactant: C=NC(=O)CCNC
Product: C=N/C(O)=C/CNC
Barrier: 306 ± 2 kJ/mol
Reaction energy: 32 ± 2 kJ/mol

Reactant: O/C=C1\CNCO1
Product: C=NC/C(O)=C\O
Barrier: 201 ± 2 kJ/mol
Reaction energy: 23 ± 2 kJ/mol

Reactant: O/C=C1\CNCO1
Product: C=[NH+]C/C([O-])=C\O
Barrier: 212 ± 9 kJ/mol
Reaction energy: 199 ± 9 kJ/mol

Reactant: O/C=C1\CNCO1
Product: C=NCC(=O)CO
Barrier: 218 ± 2 kJ/mol
Reaction energy: -22 ± 2 kJ/mol

Reactant: O/C=C1\CNCO1
Product: [O-]/C=C1\C[NH2+]CO1
Barrier: 220 ± 2 kJ/mol
Reaction energy: 171 ± 2 kJ/mol

Reactant: O/C=C1\CNCO1
Product: O=CC1CNCO1
Barrier: 270 ± 2 kJ/mol
Reaction energy: -34 ± 2 kJ/mol

Reactant: O/C=C1\CNCO1
Product: C=C(CO)OC=N
Barrier: 292 ± 9 kJ/mol
Reaction energy: -9 ± 2 kJ/mol